Computed reactions, easiest found (gas phase, no zero-point energy; relative to separate molecules; machine-learned potential, ±3 kJ/mol)

{
 "reactant": "CCC#N.c1c[nH]cn1",
 "reactions_kj_mol": [
  {
   "product": "CCC1=N[C@H]2C=N[C@@H]1N2",
   "barrier": 168,
   "reaction_energy": 97,
   "type": "[4+2] cycloaddition"
  },
  {
   "product": "CCC1=N[C@H]2N=C[C@@H]1N2",
   "barrier": 170,
   "reaction_energy": 99,
   "type": "[4+2] cycloaddition"
  },
  {
   "product": "CCC(=N)C1C=NC=N1",
   "barrier": 187,
   "reaction_energy": 46,
   "type": "addition"
  },
  {
   "product": "CC=C=NC1NC=CN1",
   "barrier": 194,
   "reaction_energy": 159,
   "type": "addition"
  },
  {
   "product": "CCC(=N)n1ccnc1",
   "barrier": 194,
   "reaction_energy": -27,
   "type": "addition"
  },
  {
   "product": "CC=C=NC1CN=CN1",
   "barrier": 225,
   "reaction_energy": 113,
   "type": "addition"
  },
  {
   "product": "CCC(=N)C1N=CC=N1",
   "barrier": 239,
   "reaction_energy": 48,
   "type": "addition"
  }
 ]
}